[1,3] hydrogen shift, calculated barrier and reaction energy (gas phase, no zero-point energy; closed-shell steps only; machine-learned potential)

(barrier, reaction energy; kcal/mol)
- N/C=C(/Cl)C(O)=S → N/C=C(/Cl)C(=O)S: 27.0 ± 0.5, -3.6 ± 0.5
- CC#CC(Cl)(Cl)ONC=O → CC#CC(Cl)(Cl)O/N=C/O: 44.6 ± 0.7, 2.8 ± 0.7
- SC1=C2C=C[C]N2S1 → S=C1SN2[C]C=CC12: 51.9 ± 0.7, -11.0 ± 0.6
- C=CC(C)(C=O)C(=C)S → C=CC(C)(C=O)C(C)=S: 56.9 ± 0.6, -3.7 ± 0.6
- CC1(CF)BOC(O)=C1 → CC1(CF)BOC(=O)C1: 59.0 ± 0.6, -22.1 ± 0.6
- COC(=O)C(N)C(C)=O → COC(=O)/C(N)=C(/C)O: 59.5 ± 0.6, -1.7 ± 0.6
- C=C(C=O)CC=O → C=C(C=O)/C=C/O: 63.1 ± 0.3, 4.7 ± 0.3
- CN/C(C)=C(/F)C(C)C(C)=N → CN/C(C)=C(F)\C(C)=C(/C)N: 65.3 ± 0.8, -0.3 ± 0.8
- O=C1CCC(O)CN1 → OC1=CCC(O)CN1: 67.7 ± 0.6, 19.9 ± 0.6
- C/N=N/[C@@H]1CN=NS[C@H]1C → C=NN[C@@H]1CN=NS[C@H]1C: 68.0 ± 0.7, 1.4 ± 0.7
- CC/C(=C(/C)N)C(C)C → CCC(C(C)=N)C(C)C: 69.0 ± 0.6, -4.4 ± 0.6
- CO[C@@H]1C=C(N)C[C@]1(C)F → CO[C@@H]1CC(=N)C[C@]1(C)F: 70.9 ± 0.7, -1.6 ± 0.7
- C=C(CN)N(C)C → C=C([CH-]N)[NH+](C)C: 70.9 ± 0.5, 49.9 ± 0.5
- O=C(CO)CC(O)F → O/C=C(/O)CC(O)F: 71.0 ± 0.6, 12.5 ± 0.6
- CC/C(=C\Cl)OCC[SiH3] → CC/C(=[C-]\Cl)[OH+]CC[SiH3]: 77.8 ± 0.6, 77.3 ± 0.6